Cycloaddition, calculated barrier and reaction energy (gas phase, electronic energies; relative to separate molecules; closed-shell steps only; machine-learned potential, ±4 kJ/mol)

(barrier, reaction energy; kJ/mol)
CN=[N+]=[N-].N#Cc1ccc(C=C=O)cc1 → CN1N=N[C@H]2C(C#N)=CC=C(C=C=O)[C@H]21: 136, 19
Cc1ccc(C=C=O)cc1.[N-]=[N+]=N → C[C@]12C=CC(C=C=O)=C[C@H]1NN=N2: 151, 27
O=C=CF.Oc1ccccc1 → O=C1[C@H](F)[C@H]2C=CC(O)=C[C@@H]12: 111, -37
C#[N+][O-].COc1ccc(/C=C/N(C)C)cc1 → COC1=CC=C(/C=C/N(C)C)[C@H]2C=NO[C@@H]12: 71, -62
C=[N+](C)[O-].O=C=COc1ccccc1 → CN1C[C@]2(OC=C=O)C=CC=C[C@@H]2O1: 117, 6
O=C=Cc1ccc([N+](=O)[O-])cc1.O=[N+]([O-])O → O=C=CC1=CC=C([N+](=O)[O-])[C@H]2ON(O)O[C@@H]12: 194, 96